Calculated reactions, lowest barriers found (gas phase, electronic energies; reactants and products apart; machine-learned potential)

reaction, reaction energy, barrier (kJ/mol)
CC(C)=NC=S>>CC1(C)N=CS1  8 ± 2  89 ± 2
CC(C)=NC=S>>C=C(C)/N=C\S  25 ± 2  116 ± 2
CC(C)=NC=S>>CC1CSC=N1  -55 ± 2  241 ± 2
CC(C)=NC=S>>C=C(C)N=C=S.[H][H]  80 ± 2  245 ± 2
CC(C)=NC=S>>C=C(C)N1CS1  110 ± 2  272 ± 9
CC(C)=NC=S>>C=C(C)NC=S  -21 ± 2  273 ± 2
CC(C)=NC=S>>CC1=NC(S)C1  48 ± 2  334 ± 2
O/C(=C/P)OC(=S)Cl>>O=C(S)Cl.O=C=CP  -17 ± 2  80 ± 2
O/C(=C/P)OC(=S)Cl>>OC1=[O+]C([S-])(Cl)[PH2]=C1  42 ± 2  88 ± 2
O/C(=C/P)OC(=S)Cl>>Cl.O=C=CP.O=C=S  -66 ± 2  137 ± 2
O/C(=C/P)OC(=S)Cl>>O=C(O)C=P.S=CCl  -11 ± 2  156 ± 2
O/C(=C/P)OC(=S)Cl>>O=C(O)C(P)C(=S)Cl  -109 ± 2  163 ± 2
FC(Cl)C#CBr>>FC=C=C(Cl)Br  -8 ± 2  229 ± 2
FC(Cl)C#CBr>>FC(Br)=C=CCl  -11 ± 2  277 ± 2
FC(Cl)C#CBr>>FC(Cl)=C=CBr  -15 ± 2  460 ± 10
COC(C)(N)CC(C)=S>>C=C(C)S.COC(C)=N  46 ± 3  113 ± 3
COC(C)(N)CC(C)=S>>CC(=S)/C=C(/C)N.CO  9 ± 3  199 ± 3
COC(C)(N)CC(C)=S>>CC(=N)CC(C)=S.CO  57 ± 3  238 ± 3
COC(C)(N)CC(C)=S>>CO/C(C)=C\C(C)=S.N  58 ± 3  250 ± 3
COC(C)(N)CC(C)=S>>C=C(CC(C)=S)OC.N  69 ± 3  299 ± 3
COC(C)(N)CC(C)=S>>CO[C@]1(C)C[C@H](C)SN1  -13 ± 3  303 ± 3
COC(C)(N)CC(C)=S>>CC(=O)CC(C)=S.CN  24 ± 3  310 ± 3
C=C1C=CN=N1.O=NC#CCO>>[O-][N+]1=C=C(CO)CC12C=CN=N2  -74 ± 4  51 ± 4
C=C1OC(Br)CS1>>Br.C=C1OC=CS1  76 ± 2  186 ± 2
C=C1OC(Br)CS1>>C=[C-][S+](Br)CC=O  193 ± 2  242 ± 2
C=C1OC(Br)CS1>>C=C(Br)SCC=O  41 ± 2  282 ± 2
C=C1OC(Br)CS1>>BrC[C@]12O[C@H]1CS2  107 ± 2  312 ± 9
C=C1OC(Br)CS1>>C=COC(Br)C=S  103 ± 2  357 ± 2
CC1=C(/C=C\O)C1C>>C[C@H]1C(=CC=O)[C@@H]1C  -65 ± 1  117 ± 1
CC1=C(/C=C\O)C1C>>CCC(C)=C=CC=O  -92 ± 1  148 ± 2
N=COC#CCl.N=NC1=CCO1>>N=COC1=C(Cl)[C@H]2CO[C@@]12N=N  -242 ± 4  135 ± 4
N=COC#CCl.N=NC1=CCO1>>N=N[C@]1([C@@H](N)OC#CCl)C=CO1  -82 ± 4  160 ± 4
CC(C)=C=C1ON1C>>CC(C)=C1C(=O)N1C  -217 ± 2  53 ± 9
CC(C)=C=C1ON1C>>C=NOC#CC(C)C  -27 ± 2  248 ± 2
CC/N=C(/C)C[SiH2]Cl>>C=C(C)/N=C/C.[SiH3]Cl  128 ± 2  228 ± 2
CC/N=C(/C)C[SiH2]Cl>>C=C(C)/N=C\C.[SiH3]Cl  138 ± 2  250 ± 2
CC/N=C(/C)C[SiH2]Cl>>C=C(C[SiH2]Cl)NCC  12 ± 2  268 ± 2
CC/N=C(/C)C[SiH2]Cl>>CC1=N[C@H](C)[Si@@H](Cl)C1.[H][H]  47 ± 2  307 ± 2
COC(N)C1=C([C]N)C1>>COC(N)C(C)=C=C=N  -186 ± 3  154 ± 3
COC(N)C1=C([C]N)C1>>C=O.N[C]C1C/C1=C\N  2 ± 3  173 ± 3
COC(N)C1=C([C]N)C1>>CO[C@H](N)[C@@H]1CC1=C=N  -160 ± 3  186 ± 3
COC(N)C1=C([C]N)C1>>CO[C@H](N)[C@H]1CC1=C=N  -161 ± 3  191 ± 3
COC(N)C1=C([C]N)C1>>CO.N=CC1=C([C]N)C1  54 ± 3  209 ± 3
C=C1C[SiH2]S[C@](N)(CC)[C@H]1N>>C=C(C[SiH2]S)C(N)/C(N)=C/C  61 ± 3  129 ± 3
C=C1C[SiH2]S[C@](N)(CC)[C@H]1N>>CCC(=N)S[SiH2]C/C(C)=C/N  40 ± 3  216 ± 3
C=C1C[SiH2]S[C@](N)(CC)[C@H]1N>>C=C(C)[C@@H]1N[SiH2]S[C@]1(N)CC  -37 ± 3  289 ± 3
C=C1C[SiH2]S[C@](N)(CC)[C@H]1N>>CC[C@@]1(N)S[SiH2]C[C@]2(C)N[C@@H]21  44 ± 3  350 ± 3
C=C1C[SiH2]S[C@](N)(CC)[C@H]1N>>C=C(C=N)C[SiH2]SC(N)CC  66 ± 3  413 ± 3